Easiest calculated reactions found for NC[SiH2]Cl, by partner (gas phase, electronic energies; reactants and products apart; from a machine-learned potential)

- pyridine → NC[Si@@H](Cl)[C@H]1C=CCN=C1 (barrier 40.8 ± 0.7 kcal/mol, reaction energy -1.1 ± 0.7 kcal/mol)
- pyrrole → NC[Si@@H](Cl)[C@@H]1C=CCN1 (barrier 37.5 ± 0.6 kcal/mol, reaction energy -1.8 ± 0.6 kcal/mol)
- acetic acid → C[C@@H](O)O[Si@H](Cl)CN (barrier 33.5 ± 0.6 kcal/mol, reaction energy -29.8 ± 0.6 kcal/mol)
- 2-methoxybutadiene → C/C=C(\C[SiH](Cl)CN)OC (barrier 29.1 ± 0.7 kcal/mol, reaction energy -31.2 ± 0.7 kcal/mol)
- ethanol → CCO[SiH2]CN.Cl (barrier 15.3 ± 0.5 kcal/mol, reaction energy 1.3 ± 0.5 kcal/mol)
- silane → [H][H].[SiH3]NC[SiH2]Cl (barrier 41.9 ± 0.4 kcal/mol, reaction energy -6.4 ± 0.3 kcal/mol)
- ammonia → Cl.NC[SiH2]N (barrier 13.4 ± 0.3 kcal/mol, reaction energy 13.1 ± 0.3 kcal/mol)
- hydrogen cyanide → NC[SiH2]/N=C\Cl (barrier 39.4 ± 0.4 kcal/mol, reaction energy 8.3 ± 0.4 kcal/mol)
- aniline → NC[SiH](Cl)C1(N)C=CCC=C1 (barrier 44.7 ± 0.8 kcal/mol, reaction energy 7.7 ± 0.8 kcal/mol)
- borane → BCl.NC[SiH3] (barrier 10.3 ± 0.4 kcal/mol, reaction energy 0.7 ± 0.3 kcal/mol)
- isoprene → C/C=C(/C)C[SiH](Cl)CN (barrier 32.1 ± 0.6 kcal/mol, reaction energy -32.3 ± 0.6 kcal/mol)